Partners for C=C/C=C/O: lowest calculated barriers found (gas phase, electronic energies; relative to separate molecules; from a machine-learned potential)

| partner | products | barrier (kcal/mol) | reaction energy (kcal/mol) |
|---|---|---|---|
| nitrone | CN(O)CC/C=C\C=O | 17.9 ± 0.6 | -25.1 ± 0.6 |
| hydrogen cyanide | C=CC(C=N)C=O | 23.1 ± 0.5 | -10.5 ± 0.5 |
| 2-methoxybutadiene | C=C[C@H](C=O)[C@H](C)C(=C)OC | 25.4 ± 0.4 | -25.9 ± 0.4 |
| N,N-dimethylvinylamine | C=C/C=C/OC(C)N(C)C | 25.7 ± 0.7 | -16.9 ± 0.7 |
| vinyl alcohol | C=C[C@H](C=O)[C@@H](C)O | 26.1 ± 0.3 | -29.1 ± 0.3 |
| imidazole | O[C@H]1C=CCN2C=CN[C@H]12 | 40.3 ± 0.7 | -0.1 ± 0.7 |